Calculated reactions (electronic energies, gas phase)

reaction, barrier (kcal/mol)
OC1=CC1CBr>>O[C]/C=C\CBr,29.2 ± 0.4
OC1=CC1CBr>>C=C/C(O)=C\Br,53.9 ± 2.1
OC1=CC1CBr>>Br.C=CC#CO,54.2 ± 0.5
OC1=CC1CBr>>O=C=CCCBr,59.5 ± 0.4
OC1=CC1CBr>>O=C1CC1CBr,69.6 ± 0.4